Lowest calculated barriers found (gas phase, electronic energies; products apart, ions in contact; closed-shell steps only)

Reactions of CCO[C@@H]1C[C@H](Cl)CS1

| product | reaction energy (kcal/mol) | barrier (kcal/mol) | kind |
|---|---|---|---|
| CCOC1CC=CS1.Cl | 17 ± 1 | 62 ± 1 | loss of hydrogen chloride |
| CCOC1C=CCS1.Cl | 18 ± 1 | 62 ± 1 | loss of hydrogen chloride |
| CCOC1CC2C[S+]21.[Cl-] | 51 ± 1 | 62 ± 1 | loss of chloride |
| C=C.O[C@@H]1C[C@H](Cl)CS1 | 18 ± 1 | 74 ± 1 | loss of ethylene |
| C=C(Cl)CC(S)OCC | 20 ± 1 | 78 ± 2 |  |